Computed reactions, easiest found (electronic energies, gas phase; relative to separate molecules; products apart, ions in contact; closed-shell steps only)

Start: CSOC(C=O)C1=COC1

| product | barrier (kJ/mol) | reaction energy (kJ/mol) |
|---|---|---|
| C=C(C=O)C(C=O)OSC | 116 ± 3 | -118 ± 3 |
| C=S.O=CC(O)C1=COC1 | 235 ± 3 | 37 ± 3 |
| CSOC1=CO[C@@H]2OC[C@H]12 | 249 ± 3 | -56 ± 3 |
| CSO/C(=C/O)C1=COC1 | 296 ± 3 | 11 ± 3 |

Start: CN/C(C)=C(\Cl)C(C)O

| product | barrier (kJ/mol) | reaction energy (kJ/mol) |
|---|---|---|
| CC=O.CN/C(C)=C\Cl | 248 ± 3 | 59 ± 3 |
| C/[NH+]=C(C)/C=C(\C)O.[Cl-] | 258 ± 3 | -24 ± 3 |
| C=C/C(Cl)=C(\C)NC.O | 271 ± 3 | 43 ± 3 |
| C=C([NH2+]C)[C-](Cl)C(C)O | 303 ± 3 | 225 ± 3 |

Start: C=NCC(F)CCC

| product | barrier (kJ/mol) | reaction energy (kJ/mol) |
|---|---|---|
| C=N/C=C/CCC.F | 255 ± 2 | 48 ± 2 |
| C=NC.CC/C=C\F | 257 ± 2 | 114 ± 2 |
| C=NC/C=C/CC.F | 258 ± 2 | 65 ± 2 |
| C=C(F)CCC.C=N | 298 ± 2 | 84 ± 2 |
| C=NC(F)CCCC | 336 ± 2 | -16 ± 2 |
| CC[C@@H]1CNC[C@@H]1F | 406 ± 2 | -46 ± 2 |

Start: C=C(C)C(C)(F)SC

| product | barrier (kJ/mol) | reaction energy (kJ/mol) |
|---|---|---|
| C=S.CC(C)=C(C)F | 184 ± 2 | 110 ± 2 |
| C=C(C)C(=C)SC.F | 224 ± 2 | 56 ± 2 |
| C=C(F)C(C)(C)SC | 427 ± 2 | 11 ± 2 |

Start: C=C1[C@H](C)C[C@@H]1N(C)C

| product | barrier (kJ/mol) | reaction energy (kJ/mol) |
|---|---|---|
| C=NC.CC1=CCC1C | 261 ± 3 | 68 ± 3 |
| C=CC(=C)C(C)N(C)C | 402 ± 3 | -18 ± 3 |

Start: O=C1N=CC1(O)CCl

| product | barrier (kJ/mol) | reaction energy (kJ/mol) |
|---|---|---|
| O=C=N/C=C(/O)CCl | 89 ± 2 | -99 ± 2 |
| O=C=N/C=C(\O)CCl | 143 ± 2 | -108 ± 2 |
| C#N.O=C=C(O)CCl | 193 ± 2 | 72 ± 2 |
| C#[N+]/C([O-])=C(\O)CCl | 224 ± 9 | 187 ± 9 |
| Cl.O=C1CC=NC1=O | 231 ± 2 | -54 ± 2 |

Start: C=C(C)ON1CCCC1O

| product | barrier (kJ/mol) | reaction energy (kJ/mol) |
|---|---|---|
| C=C(C)ONCCCC=O | 171 ± 3 | 39 ± 3 |
| CC1(C)OC2CCCN2O1 | 183 ± 3 | -60 ± 3 |
| C=C(C)O.N=CCCC=O | 270 ± 3 | -62 ± 3 |
| C=C(C)ON(C=O)CCC | 343 ± 3 | -13 ± 3 |

Start: CC#CN(CC=N)N=O

| product | barrier (kJ/mol) | reaction energy (kJ/mol) |
|---|---|---|
| C=CNC(C)=C=NN=O | 189 ± 3 | 9 ± 3 |
| CC1[C]N(N=O)CC=N1 | 243 ± 9 | 31 ± 3 |
| CC#CNC/C=N\N=O | 250 ± 4 | 48 ± 3 |
| C=C=C=[N+](CC=N)N[O-] | 302 ± 3 | 202 ± 9 |

Start: CN(S)NCBr.COC(N)=C=O

| product | barrier (kJ/mol) | reaction energy (kJ/mol) |
|---|---|---|
| COC(N)(C=O)CN(S)NCBr | 135 ± 4 | -157 ± 4 |

Start: C=NCN1CC1.N/C(F)=C1/CN1

| product | barrier (kJ/mol) | reaction energy (kJ/mol) |
|---|---|---|
| N=C1CN(CN2CC2)CC1(N)F | 131 ± 4 | -274 ± 4 |

Start: O=NC1C=CO1.SC1=CCCS1

| product | barrier (kJ/mol) | reaction energy (kJ/mol) |
|---|---|---|
| S=C1SCC[C@@H]1ON[C@H]1C=CO1 | 44 ± 4 | -140 ± 4 |
| O=N[C@@H]1C[C@@H]([C@@H]2CCSC2=S)O1 | 59 ± 4 | -189 ± 4 |
| O=NC1=C[C@@H]([C@]2(S)CCCS2)O1 | 135 ± 4 | -106 ± 9 |

Start: C#C/N=C/CSN

| product | barrier (kJ/mol) | reaction energy (kJ/mol) |
|---|---|---|
| C#C/N=C/C=S.N | 204 ± 2 | 41 ± 2 |
| C#CN/C=C\SN | 278 ± 2 | 15 ± 2 |